Calculated reactions (gas phase, no zero-point energy; relative to separate molecules; ±0.8 kcal/mol)

CC/C=C(\Cl)Br.COC(C)C=O

| product | barrier (kcal/mol) | kind |
|---|---|---|
| C/C=C/[C@@](Cl)(Br)[C@@H](O)[C@@H](C)OC | 35.9 | addition |
| CC[C@@H]1O[C@H]([C@H](C)OC)[C@@]1(Cl)Br | 55.7 | [2+2] cycloaddition |